Computed activation energies (electronic energies, gas phase)

Reactions of CC1=C(O)OCC1
1. CC1(C(=O)O)CC1; barrier 205 ± 8 kJ/mol  ([1,3] shift of a group)
2. CC(=C=O)CCO; barrier 217 ± 1 kJ/mol
3. C=C1CCOC1=O.[H][H]; barrier 241 ± 1 kJ/mol  (loss of hydrogen)
4. CC1CCOC1=O; barrier 244 ± 1 kJ/mol  ([1,3] hydrogen shift)